Easiest reactions found, calculated (electronic energies, gas phase; relative to separate molecules; products apart, ions in contact; from a machine-learned potential)

Reactant: CC(C)(C)CC(=O)F.Cl
Product: CC(C)(C)CC(=O)Cl.F
Barrier: 26.0 ± 0.6 kcal/mol
Reaction energy: 3.2 ± 0.6 kcal/mol

Reactant: CC(C)(C)CC(=O)F.Cl
Product: CC(C)(C)CC(O)(F)Cl
Barrier: 33.8 ± 0.6 kcal/mol
Reaction energy: 2.7 ± 0.6 kcal/mol

Reactant: CC(C)(C)CC(=O)F.Cl
Product: CC(C)(C)C.O=C(F)Cl
Barrier: 77.0 ± 0.6 kcal/mol
Reaction energy: 11.8 ± 0.6 kcal/mol

Reactant: COC(N)C1=CC1
Product: C=O.NC=C1CC1
Barrier: 39.5 ± 0.5 kcal/mol
Reaction energy: -3.3 ± 0.5 kcal/mol

Reactant: COC(N)C1=CC1
Product: CO.N=CC1=CC1
Barrier: 60.8 ± 0.5 kcal/mol
Reaction energy: 14.2 ± 0.5 kcal/mol

Reactant: COC(N)C1=CC1
Product: C1=CC1.CO[C]N
Barrier: 71.3 ± 0.5 kcal/mol
Reaction energy: 39.8 ± 0.5 kcal/mol

Reactant: COC(N)C1=CC1
Product: CO.NC=C1C=C1
Barrier: 72.0 ± 2.1 kcal/mol
Reaction energy: 27.3 ± 0.5 kcal/mol

Reactant: COC(N)C1=CC1
Product: COC1NC12CC2
Barrier: 79.8 ± 0.6 kcal/mol
Reaction energy: -4.2 ± 0.5 kcal/mol

Reactant: CC(C)(C)CC(=O)F.O
Product: CC(C)(C)CC(=O)O.F
Barrier: 31.6 ± 0.6 kcal/mol
Reaction energy: -5.3 ± 0.6 kcal/mol

Reactant: CC(C)(C)CC(=O)F.O
Product: CC(C)(C)CC(O)(O)F
Barrier: 40.8 ± 0.6 kcal/mol
Reaction energy: -2.1 ± 0.6 kcal/mol

Reactant: CC(=C=N)CO.N#CC1(Br)CN1
Product: C[C@](C#N)(CO)C(=N)[C@]1(Br)CN1
Barrier: 23.5 ± 0.8 kcal/mol
Reaction energy: -38.8 ± 0.8 kcal/mol

Reactant: CC(=C=N)CO.N#CC1(Br)CN1
Product: C=C(CO)C(=N)C(=N)C1(Br)CN1
Barrier: 31.5 ± 0.9 kcal/mol
Reaction energy: -21.0 ± 0.8 kcal/mol

Reactant: CC(=C=N)CO.N#CC1(Br)CN1
Product: C/C(=C\O)C(=N)/N=C/C1(Br)CN1
Barrier: 36.7 ± 0.9 kcal/mol
Reaction energy: -30.0 ± 0.8 kcal/mol

Reactant: COCN(C#[NH+])CC(F)(F)F
Product: C[OH+]CN(C#N)CC(F)(F)F
Barrier: 34.7 ± 0.8 kcal/mol
Reaction energy: 12.1 ± 0.8 kcal/mol

Reactant: COCN(C#[NH+])CC(F)(F)F
Product: C=O.C[NH+]=C=NCC(F)(F)F
Barrier: 64.8 ± 0.8 kcal/mol
Reaction energy: -2.0 ± 0.8 kcal/mol

Reactant: CC/C(S)=C(/N)CC#CO
Product: CCC(S)C(=N)CC#CO
Barrier: 37.4 ± 0.7 kcal/mol
Reaction energy: 0.0 ± 0.7 kcal/mol

Reactant: CC/C(S)=C(/N)CC#CO
Product: CCC(=S)C1(N)C/C1=C\O
Barrier: 39.4 ± 0.7 kcal/mol
Reaction energy: -5.7 ± 0.7 kcal/mol

Reactant: CC/C(S)=C(/N)CC#CO
Product: CC/C(S)=C(/N)CC=C=O
Barrier: 62.7 ± 0.7 kcal/mol
Reaction energy: -29.9 ± 0.7 kcal/mol

Reactant: CC/C(S)=C(/N)CC#CO
Product: CC/C([S-])=C(/N)CC=C=[OH+]
Barrier: 66.0 ± 0.7 kcal/mol
Reaction energy: 24.0 ± 2.1 kcal/mol

Reactant: C=C1CCC(O)PN1O
Product: CC1=[N+]([O-])PC(O)CC1
Barrier: 29.7 ± 0.6 kcal/mol
Reaction energy: -1.7 ± 0.7 kcal/mol

Reactant: C=C1CCC(O)PN1O
Product: C=C1CCC(O)[PH](O)=N1
Barrier: 49.0 ± 2.1 kcal/mol
Reaction energy: -50.4 ± 0.6 kcal/mol

Reactant: C=C1CCC(O)PN1O
Product: CC1=[N+](O)[P-]C(O)CC1
Barrier: 53.8 ± 0.6 kcal/mol
Reaction energy: 6.2 ± 0.6 kcal/mol

Reactant: C=C1CCC(O)PN1O
Product: C=C(CCC=O)N(O)P
Barrier: 59.8 ± 0.6 kcal/mol
Reaction energy: 12.6 ± 0.6 kcal/mol

Reactant: C=C1CCC(O)PN1O
Product: C=C1CCC(O)P=N1.O
Barrier: 76.5 ± 0.6 kcal/mol
Reaction energy: -23.8 ± 0.7 kcal/mol

Reactant: C=C1CCC(O)PN1O
Product: CC1=CCC(O)P[NH+]1[O-]
Barrier: 81.0 ± 0.6 kcal/mol
Reaction energy: 16.7 ± 0.6 kcal/mol

Reactant: C=C1CCC(O)PN1O
Product: C=C(CC)N(O)PC=O
Barrier: 91.8 ± 0.7 kcal/mol
Reaction energy: 12.2 ± 0.6 kcal/mol

Reactant: CN.O=C(F)C[SiH3]
Product: CNC(=O)C[SiH3].F
Barrier: 18.6 ± 0.5 kcal/mol
Reaction energy: -11.2 ± 0.5 kcal/mol

Reactant: CN.O=C(F)C[SiH3]
Product: CN[SiH2]CC(=O)F.[H][H]
Barrier: 36.2 ± 0.5 kcal/mol
Reaction energy: -9.3 ± 0.5 kcal/mol